Lowest calculated barriers found (gas phase, electronic energies; relative to separate molecules; products apart, ions in contact; closed-shell steps only)

**CN=C=S.OO**

| product | barrier (kcal/mol) | reaction energy (kcal/mol) |
|---|---|---|
| CNC(=S)OO | 35.4 ± 0.4 | -19.3 ± 0.4 |
| C/N=C(/S)OO | 38.8 ± 0.4 | 2.5 ± 0.5 |

* * *

**C=C1SC1=O.CC1=C(CBr)ON1**

| product | barrier (kcal/mol) | reaction energy (kcal/mol) |
|---|---|---|
| CC1=NO[C@]1(CBr)[C@@]1(C)SC1=O | 19.9 ± 0.8 | -47.8 ± 0.8 |

* * *

**CC(F)=C=C=CC(N)(O)ON**

| product | barrier (kcal/mol) | reaction energy (kcal/mol) |
|---|---|---|
| CC(F)=C=C=CC(=N)O.[NH3+][O-] | 32.6 ± 0.8 | 33.3 ± 0.8 |
| CC(F)=C=C=CC(=O)ON.N | 37.2 ± 0.8 | -3.3 ± 0.8 |
| C#C/C=C(\C)F.NOC(N)=O | 42.9 ± 0.8 | -18.0 ± 0.8 |
| CC(F)=C=C=CC(=N)ON.O | 52.3 ± 0.8 | 7.1 ± 0.8 |
| C#C/C=C(/C)F.N=C(O)ON | 52.6 ± 0.8 | 0.4 ± 0.8 |

* * *

**CC(=O)NCN=C=S.CN=[N+]=[N-]**

| product | barrier (kcal/mol) | reaction energy (kcal/mol) |
|---|---|---|
| CC(=O)NC/N=c1/snnn1C | 24.6 ± 0.8 | -14.4 ± 0.9 |
| CC(=O)NC/N=c1\nnn(C)s1 | 29.4 ± 0.9 | -6.3 ± 0.9 |
| CN1N=NC(C)(NCN=C=S)O1 | 44.7 ± 0.8 | 27.2 ± 0.8 |
| CS/C(N=[N+]=[N-])=N/CNC(C)=O | 75.0 ± 0.9 | -10.0 ± 0.8 |

* * *

**COCCN=C=S.O=[O+][O-]**

| product | barrier (kcal/mol) | reaction energy (kcal/mol) |
|---|---|---|
| COCC/N=C1\OOOS1 | 14.7 ± 0.8 | -24.8 ± 0.7 |

* * *

**FC(F)(F)c1ccc(CN=C=S)cc1**

| product | barrier (kcal/mol) | reaction energy (kcal/mol) |
|---|---|---|
| C=C1C=CC(C(F)(F)F)=CC1SC#N | 39.6 ± 1.0 | 31.1 ± 1.0 |
| FC(F)(F)C1=C[C@H]2C(=S)N=C[C@@H]2C=C1 | 79.6 ± 1.0 | 38.2 ± 1.0 |

* * *

**C1=CCC=C1.S=C=NCc1ccncc1**

| product | barrier (kcal/mol) | reaction energy (kcal/mol) |
|---|---|---|
| S=C1[C@H]2C=C[C@H](C2)N1Cc1ccncc1 | 25.7 ± 1.1 | -17.6 ± 1.1 |
| S=C=NCC1=CC=N[C@H]2[C@@H]1[C@H]1C=C[C@@H]2C1 | 27.0 ± 1.1 | -0.4 ± 1.1 |
| S=C(/N=C/c1ccncc1)C1CC=CC1 | 36.0 ± 1.1 | -11.2 ± 1.1 |

* * *

**CC(C#N)CBr.SC1=C(OCl)C1**

| product | barrier (kcal/mol) | reaction energy (kcal/mol) |
|---|---|---|
| CC(=C=N[C@]1(S)C[C@H]1OCl)CBr | 31.4 ± 0.9 | -20.6 ± 0.8 |
| CC(=C=N[C@]1(OCl)C[C@H]1S)CBr | 31.4 ± 0.8 | -23.3 ± 0.8 |

* * *

**FC(F)(F)CN=C=S.Oc1ccccc1**

| product | barrier (kcal/mol) | reaction energy (kcal/mol) |
|---|---|---|
| O[C@@]12C=C[C@@H](C=C1)C(=S)N2CC(F)(F)F | 38.6 ± 1.1 | 13.3 ± 1.1 |
| O[C@@]12C=C[C@@H](C=C1)S/C2=N/CC(F)(F)F | 49.3 ± 1.1 | 25.5 ± 1.1 |
| OC1=CCC(C(=S)/N=C\C(F)(F)F)C=C1 | 59.8 ± 1.1 | 31.3 ± 1.1 |

* * *

**CC[Si@]1([C@@H](F)OC)COCO1**

| product | barrier (kcal/mol) | reaction energy (kcal/mol) |
|---|---|---|
| CC[Si@@H](COC=O)[C@@H](F)OC | 72.2 ± 0.8 | 19.8 ± 0.8 |

* * *

**CCO.COC(=O)CN=C=S**

| product | barrier (kcal/mol) | reaction energy (kcal/mol) |
|---|---|---|
| CCOC(O)(CN=C=S)OC | 37.5 ± 0.8 | -3.5 ± 0.8 |
| CCOS/C=N/CC(=O)OC | 74.0 ± 0.8 | 13.7 ± 0.8 |

* * *

**C=[N+](C)[O-].S=C=NCC1CC1**

| product | barrier (kcal/mol) | reaction energy (kcal/mol) |
|---|---|---|
| CN1CS/C(=N/CC2CC2)O1 | 11.7 ± 0.8 | -16.4 ± 0.8 |
| CN1CCC(CN=C=S)CO1 | 57.9 ± 0.8 | -36.9 ± 0.8 |
| C=N[O-].C[S+]=C=NCC1CC1 | 70.2 ± 2.1 | 61.0 ± 2.1 |